Computed reactions, easiest found (electronic energies, gas phase; reactants and products apart)

Reactant: C/N=C(/Cl)OCl.C=C/C=C\NO
Product: C=CC(/C=[NH+]/[O-])N(C)C(=O)Cl.Cl
Barrier: 10.4 ± 2.2 kcal/mol
Reaction energy: -66.6 ± 0.8 kcal/mol

Reactant: C/N=C(/Cl)OCl.C=C/C=C\NO
Product: C=C/C=C\N(O)/C(Cl)=N\C.OCl
Barrier: 34.7 ± 0.9 kcal/mol
Reaction energy: -1.3 ± 0.9 kcal/mol